Partners for C=C/C=C/C: lowest calculated barriers found (gas phase, no zero-point energy; relative to separate molecules)

| partner | products | barrier (kcal/mol) | reaction energy (kcal/mol) |
|---|---|---|---|
| silane | CC/C=C\C[SiH3] | 32.7 ± 0.4 | -26.5 ± 0.4 |
| ethanol | C/C=C\[C@H](C)[C@@H](C)O | 52.2 ± 2.0 | -23.9 ± 0.3 |
| formonitrile oxide | C/C=C/C1C=NOC1 | 16.9 ± 0.6 | -40.4 ± 0.6 |
| hydrogen sulfide | C/C=C\C(C)S | 33.1 ± 0.4 | -17.3 ± 0.4 |
| aniline | C/C=C/[C@H]1C[C@@]2(N)C=C[C@@H]1C=C2 | 39.7 ± 0.8 | 9.0 ± 0.8 |
| diazomethane | C=C[C@H]1N=NC[C@@H]1C | 16.4 ± 0.6 | -32.0 ± 0.6 |
| phenol | C/C=C/[C@H](C)[C@H]1C=CC=CC1=O | 33.8 ± 0.5 | -2.5 ± 0.5 |
| 1-methoxybutadiene | CO/C=C\[C@H]1CCC=C[C@H]1C | 22.7 ± 0.5 | -37.4 ± 0.4 |
| nitrone | C/C=C/C1CCN(C)O1 | 12.6 ± 0.6 | -28.0 ± 0.6 |
| methylenetrimethylphosphorane | C/C=C/C1CCP1(C)(C)C | 22.1 ± 0.7 | -8.6 ± 0.7 |